Calculated relative energies of isomers, kcal/mol (gas phase, no zero-point energy; best shapes found; machine-learned potential, ±0.7 kcal/mol)

| isomer | energy |
|---|---|
| CCC(=O)CC(=O)C(N)=O | 0.0 |
| CCC(=O)/C=C(/O)C(N)=O | 1.2 |
| CCC1(O)CC(=O)C(=O)N1 | 2.7 |
| C/C=C(/O)CC(=O)C(N)=O | 12.4 |
| CCC1=CC(=O)C(N)(O)O1 | 12.9 |
| CCC1(O)CC(=O)C(=N)O1 | 12.9 |
| CCC(=O)CC(=O)C(=N)O | 15.2 |
| C/C=C1\CC(=O)C(N)(O)O1 | 21.6 |
| C/C=C1/CC(O)(C(N)=O)O1 | 22.6 |
| CCC(=O)CC1(O)OC1=N | 42.5 |

| isomer | energy |
|---|---|
| C=CN[C@](O)(CC)S[C@@H](C)N | 0.0 |
| C=C[C@@](CC)(NO)S[C@@H](C)N | 39.3 |
| C=C[C@@](CC)([NH2+][O-])S[C@@H](C)N | 57.9 |